Easiest reactions found, calculated (electronic energies, gas phase; relative to separate molecules; closed-shell steps only; machine-learned potential)

Reactant: CC[C@H]1C(N)=C2S[C@H]21
Product: CCC1C=C([S-])C1=[NH2+]
Barrier: 11.6 ± 0.6 kcal/mol
Reaction energy: -36.7 ± 0.6 kcal/mol

Reactant: CC[C@H]1C(N)=C2S[C@H]21
Product: CC[C@H]1C(=N)[C@H]2S[C@@H]12
Barrier: 34.4 ± 0.6 kcal/mol
Reaction energy: -45.8 ± 0.6 kcal/mol

Reactant: CC[C@H]1C(N)=C2S[C@H]21
Product: CC/C=C(/N)C1=CS1
Barrier: 38.6 ± 0.6 kcal/mol
Reaction energy: -19.8 ± 0.6 kcal/mol

---

Reactant: C/N=C\CO.CN(C)C
Product: CNC(CO)CN(C)C
Barrier: 89.0 ± 0.7 kcal/mol
Reaction energy: -22.3 ± 0.6 kcal/mol

---

Reactant: C=NCc1ccc(Cl)cc1
Product: ClC1=C[C@H]2CN=C[C@H]2C=C1
Barrier: 75.9 ± 0.8 kcal/mol
Reaction energy: 10.8 ± 0.7 kcal/mol

Reactant: C=NCc1ccc(Cl)cc1
Product: C=N/C=C1/C=CC(Cl)=CC1
Barrier: 98.1 ± 0.7 kcal/mol
Reaction energy: 23.6 ± 0.7 kcal/mol

Reactant: C=NCc1ccc(Cl)cc1
Product: C=NCC1C=C=CC=C1Cl
Barrier: 100.3 ± 0.7 kcal/mol
Reaction energy: 75.8 ± 0.7 kcal/mol

---

Reactant: C/N=C/c1ccc(C(F)(F)F)cc1.CBC
Product: C/N=C/C1=CC(B(C)C)C(C(F)(F)F)=CC1
Barrier: 39.6 ± 1.1 kcal/mol
Reaction energy: -4.8 ± 1.1 kcal/mol